Loss of hydrogen bromide: 6 computed examples (gas phase, electronic energies; products apart; closed-shell steps only; from a machine-learned potential, ±0.6 kcal/mol)

(reaction energy, barrier; kcal/mol)
NCO/N=C(\Br)NS>>Br.SNC1=NOCN1  5  30
C#CCC(Br)C(C)=O>>Br.C#C/C=C/C(C)=O  16  57
N=C1CC1(O)CBr>>Br.N=C1CCC1=O  -10  41
O/C=C\CC(=S)Br>>Br.O/C=C\C=C=S  21  34
CC(=O)N(C)C(=N)Br>>Br.CC(=O)N(C)C#N  9  28
BC[C@@]1(Br)OCC[C@@](C)(F)S1>>B/C=C1/OCCC(C)(F)S1.Br  10  19